Isomers by computed energy, kcal/mol (gas phase, no zero-point energy; best shapes found; machine-learned potential, ±0.6 kcal/mol)

CCC(=O)NCCCN < CCC1(N)NCCCO1 < CC/C(N)=N/CCCO < CCC(=N)NCCCO < CCC(=N)OCCCN
0.0, 9.0, 11.2, 14.6, 16.0